Loss of ammonia, calculated (gas phase, no zero-point energy; products apart; closed-shell steps only; from a machine-learned potential, ±0.6 kcal/mol)

(reaction energy, barrier; kcal/mol)
N[C@@H]1C=C[C@](N)(F)C1>>N.NC1=CC=C(F)C1  19  64
CO[C@@]1(F)O[C@@](C)(N)CS1>>C=C1CSC(F)(OC)O1.N  25  80
CC/C=C\C(N)=N\CC>>CCC=C=C=NCC.N  44  82
N=COC(=C=O)NCN>>C=NC(=C=O)OC=N.N  11  51
NC(N)(O)Cl>>N.NC(=O)Cl  -5  35
CCC(N)/C(S)=C\Cl>>C/C=C/C(S)=C\Cl.N  12  75
NC1CCCO1>>C1=COCC1.N  19  72
NCC1CCCO1>>C=C1CCCO1.N  10  76
NC/C=C/[C@@](N)(F)[C@H](N)O>>N.NC/C=C/C(N)(F)C=O  17  47
CC(C=C1CC1)CN>>C=C(C)C=C1CC1.N  9  74